Computed reactions, easiest found (gas phase, no zero-point energy; products apart; closed-shell steps only)

reaction, barrier, reaction energy (kcal/mol)
C#Cc1cc(S(C)=O)[nH]n1 -> C#Cc1cc([S+]([CH2-])O)[nH]n1 | 54.4 ± 0.7 | 27.0 ± 0.7
C#Cc1cc(S(C)=O)[nH]n1 -> C#CC1=NNC2(C1)CS2=O | 90.2 ± 0.8 | 20.8 ± 0.7
NCc1cc(N)[nH]n1 -> NCc1cc(N)n[nH]1 | 46.2 ± 0.6 | -3.5 ± 0.6
NCc1cc(N)[nH]n1 -> NCc1cc([NH3+])n[n-]1 | 56.6 ± 0.6 | 40.0 ± 0.6
NCc1cc(N)[nH]n1 -> [NH-]C1=CC(CN)=N[NH2+]1 | 73.5 ± 0.6 | 39.1 ± 0.6
C=Cc1cc(N(C)C)n[nH]1 -> C/C=C1/C=C(N(C)C)N=N1 | 56.8 ± 0.7 | 16.7 ± 0.7
C=Cc1cc(N(C)C)n[nH]1 -> C=C=C1C=C(N(C)C)[N-][NH2+]1 | 96.8 ± 0.7 | 70.4 ± 0.7
O=C(O)Cc1cc[nH]n1 -> O=C(O)Cc1ccn[nH]1 | 51.2 ± 0.6 | -0.8 ± 0.6
O=C(O)Cc1cc[nH]n1 -> O=C(O)CC1=CCN=N1 | 53.9 ± 0.6 | 26.1 ± 0.6
O=C(O)Cc1cc[nH]n1 -> C=C1CC=[NH+][N-]1.O=C=O | 56.0 ± 0.6 | 41.4 ± 0.6
O=C(O)Cc1cc[nH]n1 -> O=C1CC2=NNC(C2)O1 | 71.8 ± 0.6 | 56.6 ± 0.6
O=C(O)Cc1cc[nH]n1 -> Cc1cc[nH]n1.O=C=O | 75.3 ± 0.6 | -6.3 ± 0.6
O=C(O)Cc1cc[nH]n1 -> O=C([O-])CC1=CC[NH+]=N1 | 80.7 ± 0.7 | 66.9 ± 0.6
Sc1cc(-c2ccncc2)[nH]n1 -> S=c1cc(-c2ccncc2)[nH][nH]1 | 41.6 ± 0.8 | 9.7 ± 0.8
Sc1cc(-c2ccncc2)[nH]n1 -> [S-]C1=N[NH+]=C(c2ccncc2)C1 | 68.6 ± 0.8 | 26.8 ± 0.8
Sc1cc(-c2ccncc2)[nH]n1 -> [C-]#[N+]N/C(=C\S)c1ccncc1 | 135.2 ± 2.2 | 58.9 ± 0.8
COc1cc[nH]n1 -> COc1ccn[nH]1 | 50.0 ± 0.5 | 2.7 ± 0.5
COc1cc[nH]n1 -> COC1=CCN=N1 | 52.2 ± 0.5 | 26.4 ± 0.5
COc1cc[nH]n1 -> COC1=N[NH2+][C-]=C1 | 85.2 ± 0.5 | 63.4 ± 0.5
N#CCc1cc(Br)[nH]n1 -> N#CCc1cc(Br)n[nH]1 | 50.7 ± 0.6 | 0.6 ± 0.6
N#CCc1cc(Br)[nH]n1 -> N#CCC1=CC(Br)N=N1 | 56.7 ± 0.7 | 27.1 ± 0.6
N#CCc1cc(Br)[nH]n1 -> N#C/C=C1\C=C(Br)NN1 | 73.1 ± 0.6 | 24.7 ± 0.6
N#CCc1cc(Br)[nH]n1 -> N=C1CC12C=C(Br)N=N2 | 80.1 ± 0.6 | 62.5 ± 0.7
N#CCc1cc(Br)[nH]n1 -> Brc1cc(C2C=N2)n[nH]1 | 81.2 ± 2.1 | 42.1 ± 0.6
COc1cc(C(C)(C)C)n[nH]1 -> COc1cc(C(C)(C)C)[nH]n1 | 48.6 ± 0.8 | -2.4 ± 0.8
Nc1cc(Cc2ccccc2)n[nH]1 -> [NH3+]c1cc(Cc2ccccc2)n[n-]1 | 56.4 ± 0.9 | 39.8 ± 0.9
Nc1cc(Cc2ccccc2)n[nH]1 -> [NH-]C1=CC(Cc2ccccc2)=N[NH2+]1 | 74.0 ± 0.9 | 39.1 ± 0.9
CC#Cc1cc(CN)[nH]n1 -> CC#CC1=CC(CN)N=N1 | 57.7 ± 0.7 | 27.9 ± 0.7
CC#Cc1cc(CN)[nH]n1 -> C=C=C=C1C=C(CN)NN1 | 72.8 ± 0.7 | 39.9 ± 0.7
C=C(C)c1cc(C(=O)OC)n[nH]1 -> COC(=O)C1=CC(=C(C)C)N=N1 | 56.8 ± 0.8 | 20.0 ± 0.8
C=C(C)c1cc(C(=O)OC)n[nH]1 -> C=C(C)C1C=C(C(=O)OC)N=N1 | 57.7 ± 0.8 | 33.2 ± 0.8
C=C(C)c1cc(C(=O)OC)n[nH]1 -> C=C(C)c1cc([C]O)n[nH]1.C=O | 105.2 ± 0.8 | 83.5 ± 0.8
CP(C)c1ccn[nH]1 -> CP(C)c1cc[nH]n1 | 51.3 ± 0.6 | 1.2 ± 0.6
CP(C)c1ccn[nH]1 -> CP(C)C1C=CN=N1 | 55.2 ± 0.6 | 27.5 ± 0.6
CP(C)c1ccn[nH]1 -> CP(C)C(=N)C1C=N1 | 82.4 ± 2.1 | 47.2 ± 0.6
CP(C)c1ccn[nH]1 -> CP1CC12C=CNN2 | 90.4 ± 0.6 | 44.9 ± 0.6
CP(C)c1ccn[nH]1 -> CP(C)C(=N)C=C=N | 91.9 ± 0.6 | 26.6 ± 0.6